Computed reactant, transition state and product (electronic energies, gas phase; from a machine-learned potential, ±1.3 kcal/mol)

C=C[SiH2]C1(C)CS1 → C=C[SiH2]SC(=C)C

Reactant (Å):
C -1.3 -1.8 -1.8
C -0.3 -0.9 -1.7
Si -0.6 0.7 -0.8
C 0.4 0.8 0.8
C 0.2 -0.4 1.8
C 1.6 1.5 0.8
S 0.3 2.4 1.5
H -2.3 -1.6 -1.5
H -1.1 -2.8 -2.3
H 0.7 -1.2 -2.1
H -0.1 1.8 -1.6
H -2.0 0.8 -0.5
H 0.7 -0.2 2.7
H 0.6 -1.3 1.4
H -0.8 -0.6 2.0
H 2.1 1.9 -0.1
H 2.4 1.2 1.6

Transition state (Å), 47 kcal/mol above it:
C -1.2 -1.7 -1.7
C -0.2 -0.8 -1.6
Si -0.6 0.8 -0.7
C 0.5 0.8 0.9
C 0.1 -0.3 1.8
C 1.8 1.1 0.6
S -0.2 2.5 1.3
H -2.2 -1.6 -1.3
H -1.0 -2.7 -2.2
H 0.7 -1.0 -2.0
H -0.1 1.9 -1.6
H -2.0 0.8 -0.4
H 0.6 -0.2 2.8
H 0.5 -1.3 1.4
H -0.9 -0.4 1.9
H 2.0 1.9 -0.1
H 2.6 0.5 1.0

Product (Å), at -11 kcal/mol:
C -2.2 -1.3 -1.3
C -1.0 -0.7 -1.3
Si -1.0 1.2 -1.0
C 1.1 0.6 1.1
C 1.0 -0.6 1.9
C 2.2 1.0 0.4
S -0.4 1.6 1.0
H -3.1 -0.8 -1.2
H -2.2 -2.4 -1.5
H -0.1 -1.2 -1.4
H -0.0 1.8 -1.9
H -2.3 1.7 -1.1
H 0.7 -0.4 2.9
H 2.0 -1.2 1.9
H 0.3 -1.3 1.4
H 2.2 2.0 -0.1
H 3.1 0.4 0.4

Bond lengths, start to saddle to product (Å; atoms in order): Si3–C4 1.87, 1.95, 2.94; C6–S7 1.81, 2.56, 2.73; Si3–S7 3.04, 2.66, 2.13